Calculated reactions (electronic energies, gas phase; ±0.03 eV)

reactant: CC[C:1]#C/N=C\[CH2:2]C
product: CC[CH:1]=C=N/C=[CH:2]/C
bonds: broken C2-H3; formed C1-H3
barrier: 2.12 eV

reactant: CC[C:1]#C/N=C\[CH2:2]C
product: CC[CH:1]=C=N/C=[CH:2]\C
bonds: broken C2-H3; formed C1-H3
barrier: 2.27 eV

reactant: S=C(C1=[N:2]NCP1Cl)[OH:1]
product: [S-]C(C1=[NH+:2]NCP1Cl)=[O:1]
bonds: broken O1-H3; formed N2-H3
barrier: 1.18 eV

reactant: ClP1CNN=C1C([OH:1])=[S:2]
product: ClP1CNN=C1C(=[O:1])[SH:2]
bonds: broken O1-H3; formed S2-H3
barrier: 1.35 eV

reactant: OC(=S)C1=NN[CH2:1][P:2]1[Cl:3]
product: OC(=S)c1n[nH][cH:1][p:2]1.[ClH:3]
bonds: broken C1-H4, P2-Cl3; formed Cl3-H4
barrier: 1.95 eV

reactant: OC(=S)C1=NN[CH2:1][P:2]1Cl
product: OC(=S)/C([N-][NH+]=[CH2:1])=[P:2]\Cl
bonds: broken C1-P2
barrier: 2.48 eV

reactant: OC(C1=N[NH:2]CP1Cl)=[S:1]
product: O/C(=C1\N=[N:2]CP1Cl)[SH:1]
bonds: broken N2-H3; formed S1-H3
barrier: 3.41 eV